Loss of methanol, calculated barrier and reaction energy (gas phase, no zero-point energy; products apart; closed-shell steps only; machine-learned potential, ±0.6 kcal/mol)

(barrier, reaction energy; kcal/mol)
COC1NCON1>>C1=NOCN1.CO  50  +9
CON(C)/C(=C/F)CO>>C=N/C(=C/F)CO.CO  51  -16
COC1NCON1>>C1=NCON1.CO  53  +13
COC(C)(N)C(C)(C)F>>CC(=N)C(C)(C)F.CO  55  +14
COCNCC(=S)C=O>>C=NCC(=S)C=O.CO  59  +17
CO[C@](C)(Br)C[Si@H](C)F>>C/C(Br)=C\[SiH](C)F.CO  69  +21
CO[C@](C)(Br)C[Si@H](C)F>>C=C(Br)C[SiH](C)F.CO  75  +23
COCC1CO1>>C=C1CO1.CO  82  +23
C=C(OC)[C@H](C)[C@H](C)CCl>>C=C=C(C)C(C)CCl.CO  85  +32
C=C/C(=C/CN)OC>>C=C=C=CCN.CO  86  +39
COC1(Br)CC(C)=C1F>>C=C1CC(Br)=C1F.CO  87  +24
COC1(Br)CC(C)=C1F>>CC1=C(F)C(Br)=C1.CO  89  +59